Lowest calculated barriers found (gas phase, no zero-point energy; reactants and products apart; closed-shell steps only; ±0.03 eV)

From CC(/C=C/N)N(C)OC(=O)O

| product | barrier (eV) | reaction energy (eV) | kind |
|---|---|---|---|
| C=NC(C)/C=C/N.O=C(O)O | 1.58 | -0.96 |  |


From CP(C)C.O=[N+]([O-])OCCCO

| product | barrier (eV) | reaction energy (eV) | kind |
|---|---|---|---|
| CP1(C)(C)ON(OCCCO)O1 | 0.86 | -0.90 | [3+1] cycloaddition |


From C=C(C)/C(SC)=C(\O)NC

| product | barrier (eV) | reaction energy (eV) | kind |
|---|---|---|---|
| CNC(=O)C(SC)=C(C)C | 0.64 | -0.88 | [1,5] hydrogen shift |


From CCC1(OCN)C=NOC1

| product | barrier (eV) | reaction energy (eV) | kind |
|---|---|---|---|
| CC[C@@]12CON[C@@H]1NCO2 | 2.28 | -0.19 |  |
| C/C=C1/C=NOC1.NCO | 3.04 | +0.50 |  |
| C=C.NCOC1=CNOC1 | 3.05 | +1.84 | loss of ethylene |
| CCC1(OCN)[C]NOC1 | 3.25 | +1.57 | [1,2] hydrogen shift |